Calculated reaction energies (electronic energies, gas phase; relative to separate molecules; products apart, ions in contact; closed-shell steps only; ±0.6 kcal/mol)

# NC1=C=CC=CO1
→ NC#C/C=C\C=O: reaction energy -4 kcal/mol  (ring opening)
→ N=c1cccco1: reaction energy -43 kcal/mol  ([1,3] hydrogen shift)

# CC[C@@H]1CCC(=N)C[C@H]1N
→ C=C(N)CCC(C=N)CC: reaction energy 19 kcal/mol
→ CCC1C=CC(=N)CC1.N: reaction energy 12 kcal/mol  (loss of ammonia)
→ CC[C@H](CCC#N)[C@@H](C)N: reaction energy 5 kcal/mol
→ CCCCCC(=N)CC=N: reaction energy 18 kcal/mol

# CC/C(C)=C/OC
→ CCC(C)(C)C=O: reaction energy -20 kcal/mol  ([1,3] shift of a group)

# C=CC/N=C(\CC=C)NCN
→ C=CC/N=C(\CC=C)[N-]C[NH3+]: reaction energy 43 kcal/mol  ([1,3] hydrogen shift)

# C=CC(N)(CNC)SC
→ C=CC(=N)CNC.CS: reaction energy 16 kcal/mol  (loss of methanethiol)
→ C=CC(=[NH2+])CNC.C[S-]: reaction energy 41 kcal/mol  (dissociation)
→ CS[C@@]1(N)CN(C)[C@H]1C: reaction energy 4 kcal/mol
→ C=[C-]C([NH3+])(CNC)SC: reaction energy 63 kcal/mol  ([1,3] hydrogen shift)
→ C=C.CNCC(=N)SC: reaction energy 16 kcal/mol  (loss of ethylene)
→ C=CC(=N)SC.CNC: reaction energy 15 kcal/mol  (loss of dimethylamine)

# CC1CN(S)/C1=C(\O)F
→ CC1CN=C1C(=O)F.S: reaction energy -15 kcal/mol  (loss of hydrogen sulfide)
→ CC1CN(S)C1=C=O.F: reaction energy 17 kcal/mol  (loss of hydrogen fluoride)

# C[SiH2]C#CC(C)(C)N
→ C[SiH2]C1=[C-]C(C)(C)[NH2+]1: reaction energy 62 kcal/mol  (ring closure (ring of 4))
→ C#C[SiH2]C.CC(C)=N: reaction energy 20 kcal/mol
→ C#C[SiH2]C.C=C(C)N: reaction energy 24 kcal/mol
→ C=C(C)C#C[SiH2]C.N: reaction energy 15 kcal/mol  (loss of ammonia)
→ C[SiH2]C1=C(C)C1(C)N: reaction energy 18 kcal/mol
→ C[SiH2]/C=C1/NC1(C)C: reaction energy 11 kcal/mol

# B/C(C)=N\NC.C#COC(C)=O
→ C#COB/C(C)=N\NC.CC=O: reaction energy -30 kcal/mol
→ C#COC(=C)O[BH2-]/C(C)=[NH+]\NC: reaction energy -16 kcal/mol  (addition)
→ CN/[N+](C=C=O)=C(/C)[BH2-]C(C)=O: reaction energy -37 kcal/mol
→ BC(=C)N(NC)C(C)(O)OC#C: reaction energy 6 kcal/mol  (addition)